Calculated reactions, lowest barriers found (gas phase, electronic energies; products apart; machine-learned potential, ±0.03 eV)

Reactant: C[C@@]1(CN)C[C@H](F)C1=O
Product: C=N.CC1=C(O)C(F)C1
Barrier: 1.90 eV
Reaction energy: 1.43 eV